Computed reactant, transition state and product (gas phase, no zero-point energy; from a machine-learned potential, ±3 kJ/mol)

C/C(C=C=C=O)=C\S → CC1=CC(=C=O)C1S (ring closure (ring of 4))

Reactant (Å):
C -1.34 0.71 -1.19
C -0.38 0.20 -0.15
C -0.92 -0.17 1.16
C -0.28 -0.75 2.18
C 0.81 -1.27 2.63
O 1.70 -1.78 3.21
C 0.94 0.09 -0.40
S 1.62 0.48 -1.95
H -2.26 1.07 -0.73
H -1.60 -0.08 -1.90
H -0.90 1.53 -1.76
H -1.97 0.07 1.29
H 1.61 -0.27 0.37
H 2.90 0.31 -1.58

Transition state (Å), 121 kJ/mol above it:
C -1.41 0.95 -1.17
C -0.54 0.39 -0.09
C -0.89 -0.18 1.10
C 0.23 -0.87 1.59
C 0.83 -1.82 2.21
O 1.46 -2.67 2.72
C 0.89 0.26 -0.15
S 1.68 -0.14 -1.63
H -2.39 1.19 -0.76
H -1.55 0.24 -1.99
H -0.98 1.86 -1.59
H -1.83 -0.08 1.62
H 1.50 0.73 0.61
H 2.91 0.29 -1.30

Product (Å), at 0 kJ/mol:
C -1.43 1.23 -1.05
C -0.67 0.41 -0.08
C -0.96 -0.34 1.01
C 0.43 -0.74 1.23
C 1.12 -1.49 2.04
O 1.76 -2.17 2.74
C 0.82 0.11 -0.00
S 1.43 -0.75 -1.47
H -2.50 1.19 -0.83
H -1.29 0.87 -2.07
H -1.11 2.27 -1.03
H -1.87 -0.56 1.55
H 1.45 0.96 0.23
H 2.71 -0.84 -1.09

Bond lengths, start to saddle to product (Å; atoms in order): C4–C7 2.97, 2.18, 1.54


CONC1C=C1CCl → C=C(/C=N/OC)CCl

Reactant (Å):
C 0.23 -3.03 -0.48
O 0.84 -1.83 -0.04
N -0.01 -0.73 -0.44
C -0.12 0.14 0.70
C 0.98 1.08 1.10
C -0.05 1.61 0.50
C -0.74 2.78 -0.06
Cl -0.94 2.58 -1.83
H 0.89 -3.83 -0.14
H 0.15 -3.06 -1.56
H -0.76 -3.15 -0.04
H 0.53 -0.25 -1.15
H -0.77 -0.29 1.46
H 1.94 1.19 1.57
H -0.17 3.69 0.10
H -1.74 2.88 0.36

Transition state (Å), 142 kJ/mol above it:
C 0.11 -3.06 -0.68
O 0.57 -2.09 0.26
N 0.45 -0.82 -0.30
C -0.13 0.10 0.46
C 1.45 1.50 0.85
C 0.19 1.50 0.37
C -0.85 2.55 0.23
Cl -1.79 2.35 -1.30
H 0.25 -4.02 -0.19
H 0.71 -3.02 -1.59
H -0.93 -2.90 -0.91
H 1.31 -0.52 -0.75
H -0.92 -0.27 1.09
H 1.83 2.42 1.31
H -0.40 3.54 0.20
H -1.59 2.51 1.03

Product (Å), at -185 kJ/mol:
C 0.40 -3.25 -0.48
O -0.27 -2.22 0.23
N 0.27 -1.00 -0.16
C -0.36 -0.03 0.40
C 1.27 1.68 -0.29
C 0.07 1.35 0.19
C -0.92 2.41 0.56
Cl -2.39 2.31 -0.47
H -0.00 -4.18 -0.09
H 1.47 -3.20 -0.31
H 0.19 -3.18 -1.55
H 2.00 0.92 -0.53
H -1.22 -0.23 1.03
H 1.54 2.71 -0.46
H -0.51 3.40 0.44
H -1.27 2.28 1.58

Bond lengths, start to saddle to product (Å; atoms in order): N3–H12 1.02, 1.01, 2.61; C4–C5 1.50, 2.14, 2.47; C5–H12 2.65, 2.59, 1.08


CCCC(NCO)N(C)S → C=O.CCCC(N)N(C)S (loss of formaldehyde)

Reactant (Å):
C 3.15 0.90 -0.20
C 2.02 -0.12 -0.32
C 0.65 0.53 -0.18
C -0.49 -0.44 -0.44
N -1.79 0.21 -0.25
C -2.06 1.36 -1.09
O -1.65 2.56 -0.48
N -0.38 -1.62 0.41
C -0.38 -1.39 1.84
S -1.34 -2.92 -0.08
H 3.07 1.66 -0.98
H 3.11 1.41 0.76
H 4.12 0.42 -0.29
H 2.08 -0.62 -1.29
H 2.14 -0.90 0.43
H 0.56 1.36 -0.89
H 0.54 0.98 0.81
H -0.39 -0.81 -1.47
H -2.51 -0.48 -0.41
H -1.52 1.32 -2.04
H -3.13 1.37 -1.30
H -1.95 2.51 0.44
H -1.31 -0.93 2.20
H 0.45 -0.73 2.10
H -0.23 -2.34 2.35
H -2.57 -2.54 0.35

Transition state (Å), 172 kJ/mol above it:
C 3.17 0.82 -0.41
C 2.02 -0.18 -0.40
C 0.67 0.52 -0.31
C -0.50 -0.44 -0.43
N -1.79 0.28 -0.28
C -2.07 1.57 -1.08
O -2.04 2.42 -0.04
N -0.41 -1.53 0.53
C -0.34 -1.15 1.93
S -1.41 -2.85 0.20
H 3.10 1.49 -1.27
H 3.15 1.44 0.49
H 4.13 0.31 -0.46
H 2.04 -0.78 -1.31
H 2.13 -0.87 0.43
H 0.59 1.26 -1.11
H 0.59 1.09 0.62
H -0.48 -0.91 -1.42
H -2.56 -0.38 -0.32
H -1.30 1.69 -1.85
H -3.05 1.43 -1.58
H -1.86 1.15 0.52
H -1.26 -0.68 2.29
H 0.49 -0.47 2.09
H -0.17 -2.05 2.52
H -2.61 -2.40 0.65

Product (Å), at +46 kJ/mol:
C 3.03 0.80 -0.56
C 1.99 -0.30 -0.43
C 0.57 0.26 -0.48
C -0.52 -0.80 -0.44
N -1.82 -0.14 -0.49
C -1.95 2.79 -0.96
O -1.61 3.05 0.17
N -0.31 -1.73 0.69
C -0.32 -1.12 2.01
S -1.22 -3.14 0.60
H 2.93 1.33 -1.50
H 2.93 1.53 0.25
H 4.04 0.39 -0.51
H 2.11 -1.03 -1.23
H 2.14 -0.85 0.50
H 0.43 0.82 -1.40
H 0.42 0.98 0.33
H -0.44 -1.42 -1.33
H -2.56 -0.83 -0.55
H -1.23 2.71 -1.78
H -3.01 2.62 -1.22
H -1.97 0.42 0.34
H -1.30 -0.69 2.28
H 0.42 -0.32 2.06
H -0.08 -1.88 2.75
H -2.46 -2.69 0.90

Bond lengths, start to saddle to product (Å; atoms in order): N5–C6 1.45, 1.55, 2.97; O7–H22 0.96, 1.40, 2.67; N5–H22 2.40, 1.19, 1.01